Lowest calculated barriers found (gas phase, no zero-point energy; products apart; machine-learned potential)

reaction, barrier, reaction energy (kcal/mol)
CC1=C(C)C(Br)OC=C1 >> Br.C=C1C=COC=C1C  20.1 ± 0.6  15.4 ± 0.7
CC1=C(C)C(Br)OC=C1 >> CC(=C/Br)/C(C)=C\C=O  36.9 ± 0.6  11.2 ± 0.6
CC1=C(C)C(Br)OC=C1 >> CC1=CCOC(Br)=C1C  56.1 ± 0.6  8.4 ± 0.6
CC1=C(C)C(Br)OC=C1 >> C=C1C(C)=CCOC1Br  72.9 ± 0.7  5.8 ± 0.6
CC/C(=C\C(O)O)CF >> CC/C(=C\C=O)CF.O  46.8 ± 0.6  6.8 ± 0.6
CC/C(=C\C(O)O)CF >> C=C(CC)CF.O=CO  75.6 ± 0.7  -0.1 ± 0.6
SC(S)C1CC1 >> S.S=CC1CC1  45.5 ± 0.4  15.4 ± 0.4
SC(S)C1CC1 >> CC[C@@H]1S[C@@H]1S  55.8 ± 0.4  -10.5 ± 0.4
SC(S)C1CC1 >> CC[C@@H]1S[C@H]1S  56.5 ± 0.4  -11.4 ± 0.4
SC(S)C1CC1 >> S.SC=C1CC1  68.0 ± 2.0  29.1 ± 0.4
SC(S)C1CC1 >> S[C@@H]1CC[C@H]1S  68.7 ± 2.0  -5.5 ± 0.4
SC(S)C1CC1 >> C=C(C)C(S)S  72.6 ± 2.1  -7.8 ± 0.4
SC(S)C1CC1 >> C1CC1.S=CS  79.0 ± 0.4  17.9 ± 0.4
SC(S)C1CC1 >> S=C(S)C1CC1.[H][H]  82.0 ± 0.4  21.9 ± 0.4